Reactions found by calculation (electronic energies, gas phase; relative to separate molecules; from a machine-learned potential, ±0.8 kcal/mol)

reactant: C/C(C=[NH:3])=[CH:4]\F.ClCS[N:2]=[CH2:1]
product: CC1=C[NH:3][CH2:1][N:2](SCCl)[CH:4]1F
bonds: formed C1–N3, N2–C4
barrier: 16.4 kcal/mol
reaction energy: -32.2 kcal/mol

reactant: C/C(C=[NH:2])=[CH:3]\F.C=NS[CH2:1]Cl
product: C=NS[C@@H:1](Cl)[C@@H:3](F)/C(C)=C\[NH2:2]
bonds: broken C1–H4; formed C1–C3, H4–N2
barrier: 36.7 kcal/mol
reaction energy: -20.4 kcal/mol